Loss of acetylene: 7 computed examples (electronic energies, gas phase; products apart; closed-shell steps only)

(reaction energy, barrier; eV)
- C=CC(NSC)C(C)=O → C#C.CSN/C=C(\C)O: 2.20 ± 0.03, 3.23 ± 0.03
- C#CC(C)(S)C(=C)O → C#C.C=C(O)C(C)=S: 0.62 ± 0.02, 3.64 ± 0.02
- C#CCNC(C(=O)O)[Si](C)(C)C → C#C.C=NC(C(=O)O)[Si](C)(C)C: 1.00 ± 0.04, 3.26 ± 0.04
- C#CC1(C=C)C[SiH2]1 → C#C.C=C=C1C[SiH2]1: 1.86 ± 0.02, 3.22 ± 0.02
- C=COC(=O)N=O → C#C.O=NC(=O)O: 1.32 ± 0.09, 2.58 ± 0.09
- C=CC(N)C(=O)O → C#C.NC=C(O)O: 2.58 ± 0.02, 3.60 ± 0.02
- C#CC(O)(CN)C[SiH3] → C#C.NCC(=O)C[SiH3]: 0.55 ± 0.02, 3.02 ± 0.02